Computed reactant, transition state and product (gas phase, electronic energies; ±0.011 eV)

CC(C)(C)C=O → CC(=O)C(C)C

Start (Å)
C 1.48 0.10 -0.19
C -0.03 0.04 0.08
C -0.41 -1.26 0.77
C -0.79 0.20 -1.24
C -0.38 1.23 0.95
O -0.93 1.18 2.02
H 1.76 -0.69 -0.88
H 2.05 -0.02 0.73
H 1.75 1.05 -0.64
H -1.48 -1.29 0.98
H 0.12 -1.36 1.72
H -0.15 -2.11 0.14
H -0.50 -0.59 -1.93
H -0.56 1.16 -1.71
H -1.87 0.15 -1.08
H -0.08 2.21 0.51

Saddle point (Å), 3.17 eV above the start
C 1.64 0.79 0.47
C -0.49 -0.20 -0.11
C -1.10 -1.41 0.44
C -0.52 0.11 -1.56
C 0.11 0.69 0.88
O -0.02 0.43 2.15
H 2.11 -0.17 0.65
H 2.07 1.53 1.15
H 1.80 1.10 -0.57
H -1.90 -1.09 1.11
H -0.37 -1.84 1.14
H -1.45 -2.12 -0.30
H 0.03 -0.66 -2.11
H -0.09 1.08 -1.78
H -1.55 0.08 -1.93
H -0.28 1.70 0.58

Product (Å), -0.18 eV from the start
C 1.56 1.35 0.48
C -0.57 0.00 -0.08
C -1.60 -0.94 0.51
C 0.05 -0.57 -1.36
C 0.51 0.35 0.92
O 0.56 -0.15 2.02
H 2.37 0.81 -0.01
H 1.96 1.86 1.35
H 1.16 2.07 -0.23
H -2.06 -0.52 1.41
H -1.13 -1.88 0.80
H -2.38 -1.15 -0.22
H 0.56 -1.51 -1.13
H 0.77 0.11 -1.81
H -0.73 -0.78 -2.09
H -1.06 0.95 -0.34

Bond lengths, start to saddle to product (Å; atoms in order): C1-C2 1.53, 2.43, 2.58; C5-H16 1.11, 1.13, 2.10; C1-C5 2.45, 1.59, 1.51; C2-H16 2.21, 2.03, 1.10


C=C=COC(C)O → C=CC=O.CC=O (loss of acetaldehyde)

Start (Å)
C 1.62 1.53 -0.94
C 1.43 0.57 -0.07
C 1.30 -0.39 0.80
O 0.15 -0.92 1.32
C -1.10 -0.50 0.76
C -1.27 -1.01 -0.65
O -1.31 0.87 0.89
H 1.68 1.33 -2.00
H 1.72 2.57 -0.62
H 2.17 -0.87 1.23
H -1.82 -0.97 1.43
H -2.29 -0.79 -0.98
H -0.58 -0.52 -1.33
H -1.11 -2.08 -0.69
H -0.79 1.32 0.22

Saddle point (Å), 1.30 eV above the start
C 1.86 1.52 -0.90
C 1.20 0.84 0.03
C 1.30 -0.38 0.68
O 0.31 -1.18 0.81
C -1.24 -0.46 0.69
C -1.71 -0.96 -0.64
O -1.14 0.82 0.88
H 2.61 1.06 -1.53
H 1.62 2.56 -1.11
H 2.17 -0.61 1.30
H -1.63 -1.01 1.55
H -2.76 -0.69 -0.74
H -1.15 -0.49 -1.44
H -1.61 -2.05 -0.71
H -0.03 1.15 0.47

Product (Å), -0.83 eV from the start
C 2.68 1.52 -0.04
C 1.54 0.83 0.11
C 1.59 -0.63 0.18
O 0.61 -1.34 0.31
C -2.05 -0.06 0.43
C -2.50 -0.97 -0.66
O -1.80 1.11 0.28
H 3.63 1.00 -0.12
H 2.70 2.59 -0.10
H 2.59 -1.08 0.10
H -1.96 -0.52 1.43
H -3.45 -1.43 -0.39
H -2.59 -0.43 -1.60
H -1.77 -1.78 -0.75
H 0.58 1.31 0.19

Bond lengths, start to saddle to product (Å; atoms in order): O4-C5 1.43, 1.71, 2.96; O7-H15 0.96, 1.23, 2.38; C2-H15 2.36, 1.34, 1.08